Lowest calculated barriers found (gas phase, electronic energies; products apart; ±0.6 kcal/mol)

Start: C=CC1=NCOCC1
→ C1=C2CCOCN2C1: barrier 51 kcal/mol, ΔE 24 kcal/mol  (ring closure (ring of 4))
→ C=CC(=C)N=C.C=O: barrier 54 kcal/mol, ΔE 37 kcal/mol  (retro-[4+2] cycloaddition)
→ C=CC(C=C)=NCO: barrier 71 kcal/mol, ΔE 16 kcal/mol
→ C/C=C1/CCOC=N1: barrier 73 kcal/mol, ΔE -9 kcal/mol  ([1,5] hydrogen shift)